Isomers, calculated energies in kJ/mol (gas phase, no zero-point energy; best shapes found; ±1.5 kJ/mol)

isomer,energy
C=C(Cl)C=S,0
CC(Cl)=C=S,21
CC#CSCl,74
CC1=C(Cl)S1,128
SC1=C(Cl)C1,144

isomer,energy
CCC1C(=O)CC1(C)C,0
C/C=C/C(C)(C)CC=O,20
CCC1(C=O)CC1(C)C,33
CCC1=C(O)CC1(C)C,53
CCC1C(O)=CC1(C)C,64

isomer,energy
C[C@H]1C=C=C=C(F)[C@H](C)C1,0
CC[C@H]1C(=C=C=CF)[C@H]1C,59
CCCC(C)C#CC#CF,60
CCCC1CC1=C=C=CF,63

isomer,energy
C=C1C=C(N(C)N)C1C,0
C=C=C/C(=C/C)N(C)N,60
C=C=C/C(CC)=[N+](\C)[NH-],77